Lowest calculated barriers found (gas phase, electronic energies; reactants and products apart; closed-shell steps only)

{
 "reactant": "N=C1C=C1.N=C=CC(S)Br",
 "reactions_kcal_mol": [
  {
   "product": "N#C/C=C/S.NC1=CC1Br",
   "barrier": -8,
   "reaction_energy": -35,
   "error": 1
  }
 ]
}

---

{
 "reactant": "CC[C@]12OC[C@H](CO1)O2",
 "reactions_kcal_mol": [
  {
   "product": "C/C=C1\\OCC(CO)O1",
   "barrier": 59,
   "reaction_energy": 13,
   "error": 1
  },
  {
   "product": "C/C=C1/OCC(CO)O1",
   "barrier": 59,
   "reaction_energy": 13,
   "error": 1
  },
  {
   "product": "CCC(=O)OCCC=O",
   "barrier": 60,
   "reaction_energy": -13,
   "error": 1
  },
  {
   "product": "CC=C1OCC(O)CO1",
   "barrier": 63,
   "reaction_energy": 14,
   "error": 1
  },
  {
   "product": "C[C@@]12COC[C@@H](CO1)O2",
   "barrier": 108,
   "reaction_energy": 3,
   "error": 1
  }
 ]
}

---

{
 "reactant": "CNN(C)CC=N",
 "reactions_kcal_mol": [
  {
   "product": "CN1CC(N)N1C",
   "barrier": 55,
   "reaction_energy": 1,
   "error": 1
  },
  {
   "product": "CN[NH+](C)C[C-]=N",
   "barrier": 66,
   "reaction_energy": 64,
   "error": 1,
   "type": "[1,3] hydrogen shift"
  },
  {
   "product": "C=NC.CNC=N",
   "barrier": 66,
   "reaction_energy": -12,
   "error": 1
  },
  {
   "product": "C=N.CNCC=N",
   "barrier": 69,
   "reaction_energy": -1,
   "error": 1
  },
  {
   "product": "C=NCC=N.CN",
   "barrier": 71,
   "reaction_energy": -3,
   "error": 1,
   "type": "loss of methylamine"
  }
 ]
}

---

{
 "reactant": "CC1=C=NSC(C)O1",
 "reactions_kcal_mol": [
  {
   "product": "CC(=O)C#N.CC=S",
   "barrier": 4,
   "reaction_energy": -33,
   "error": 2,
   "type": "retro-[4+2] cycloaddition"
  },
  {
   "product": "CC#CN=S.CC=O",
   "barrier": 38,
   "reaction_energy": 23,
   "error": 2,
   "type": "retro-[4+2] cycloaddition"
  }
 ]
}

---

{
 "reactant": "Br[SiH]1CC1.N[N+]1=C=C([O-])C1",
 "reactions_kcal_mol": [
  {
   "product": "NN1[C][C@@]2(CC[Si@H](Br)O2)C1",
   "barrier": 29,
   "reaction_energy": -75,
   "error": 1
  },
  {
   "product": "NN1CC(=O)[C@]12C[Si@H](Br)C2",
   "barrier": 39,
   "reaction_energy": -76,
   "error": 2
  }
 ]
}

---

{
 "reactant": "CNCC(C)P(N)SC",
 "reactions_kcal_mol": [
  {
   "product": "CNCC(C)P=N.CS",
   "barrier": 57,
   "reaction_energy": 42,
   "error": 1,
   "type": "loss of methanethiol"
  },
  {
   "product": "C=C(C)P(N)SC.CN",
   "barrier": 59,
   "reaction_energy": 16,
   "error": 1,
   "type": "loss of methylamine"
  },
  {
   "product": "CC(C[NH+](C)C)P(N)[S-]",
   "barrier": 68,
   "reaction_energy": 8,
   "error": 1,
   "type": "[1,5] shift of a group"
  },
  {
   "product": "CCCNC.CSP=N",
   "barrier": 86,
   "reaction_energy": 24,
   "error": 1
  }
 ]
}